[4+2] cycloaddition, calculated (gas phase, electronic energies; relative to separate molecules; from a machine-learned potential, ±0.04 eV)

reaction energy in eV
CC1=CC=C(O)O1.COC1C2=CNN21 → CO[C@H]1N2N[C@H]3[C@]12[C@]1(C)C=C[C@@]3(O)O1: -2.01
C=NC(C)=S.CCC=C=N → CCC1CN=C(C)SC1=N: -2.43
CC(Cl)=C=NN.FC1=CC=CC1 → C[C@]1(Cl)/C(=N/N)[C@@H]2C=C[C@@]1(F)C2: -2.04
C=CC=C=CN.N#C[Si](O)(F)Cl → N/C=C1/C=CCC([Si](O)(F)Cl)=N1: -1.97
CC(Cl)=C=NN.FC1=CC=CC1 → C[C@]1(Cl)/C(=N\N)[C@]2(F)C=C[C@H]1C2: -2.04
BC=C=CC=C.C#CC(C)Br → B/C=C1\C=CCC(C(C)Br)=C1: -3.56
CC=C=C=CCl.F/C=C\C(=S)S → CC=C=C1[C@H](F)C=C(S)S[C@H]1Cl: -1.98
C1=COPC=C1.COn1oc(S)nc1=S → CON1OC(S)=N[C@]12S[C@@H]1C=C[C@H]2PO1: -0.98
C#CC1CC1=S.C=C=CC(=N)Cl → C=C1C=C(Cl)NC=C1C1CC1=S: -3.44
CC=C=C=CCl.F/C=C\C(=S)S → C[C@H]1C#C[C@H](Cl)S[C@@]1(S)/C=C\F: -0.06
C1=NC=NCC1.C=C(S)C#CS → SC1=C=C(S)C2CCN=CN2C1: -0.95
C#CSCPO.Cn1cccn1 → CN1C2C=CN1C(SCPO)=C2: 0.49